Isomers, calculated energies in kcal/mol (electronic energies, gas phase; best shapes found; machine-learned potential)

| isomer | energy |
|---|---|
| C=C(Cl)C(C)/C=N/C | 0.0 |
| C=C(Cl)/C(C)=C\NC | 2.1 ± 0.6 |
| C/N=C/[C@@]1(C)C[C@H]1Cl | 6.0 ± 0.6 |
| C=N[C@@H]1[C@@H](C)[C@]1(C)Cl | 9.5 ± 0.6 |
| CN[C@@H]1C=C(Cl)[C@H]1C | 12.3 ± 0.6 |

---

| isomer | energy |
|---|---|
| O=NO/C=C\B(O)O | 0.0 |
| O=[N+]([O-])/C=C\B(O)O | 2.6 ± 0.6 |
| [O-][N+](O)=C=CB(O)O | 40.1 ± 0.6 |
| [O-]/[N+](O)=C/C1OB1O | 49.5 ± 0.6 |

---

| isomer | energy |
|---|---|
| O=C(O)CNC(F)(F)F | 0.0 |
| OC(O)=CNC(F)(F)F | 26.2 ± 0.6 |
| OC1(O)CN1C(F)(F)F | 39.4 ± 0.6 |

---

| isomer | energy |
|---|---|
| OB(O)/C=C/C(F)(F)F | 0.0 |
| OB(O)C(F)C=C(F)F | 18.7 ± 0.6 |
| OB1OC1CC(F)(F)F | 31.0 ± 0.6 |

---

| isomer | energy |
|---|---|
| C#Cc1ccnc(O)c1 | 0.0 |
| C#Cc1cc[nH]c(=O)c1 | 0.7 ± 0.6 |
| C=C1C2=CC=NC(=O)C12 | 54.0 ± 0.6 |
| C=C=C1C=C=NC(O)=C1 | 69.3 ± 2.1 |

---

| isomer | energy |
|---|---|
| CCC/C=N/CC(=O)O | 0.0 |
| CC/C=C/NCC(=O)O | 2.4 ± 0.6 |
| O=C(O)CNC1CCC1 | 10.5 ± 0.6 |
| OC1(O)CN1C1CCC1 | 44.6 ± 0.6 |